Calculated reaction energies (gas phase, electronic energies; reactants and products apart; ±0.7 kcal/mol)

NC(=O)[SiH2]O.NC(S)CCBr

| product | reaction energy (kcal/mol) | kind |
|---|---|---|
| NC(=O)[Si@@H](O)N[C@H](S)CCBr.[H][H] | -11.9 |  |
| N[C@@](O)(N[C@H](S)CCBr)[SiH2]O | 6.1 | addition |


[N-]=[N+]=NCC(O)CC(N)=O

| product | reaction energy (kcal/mol) | kind |
|---|---|---|
| C=NC(O)CC(N)=O.N#N | -47.1 | loss of nitrogen |
| C=C(O)CC(N)=O.[N-]=[N+]=N | 15.2 |  |
| N=N/N=C/C(O)CC(N)=O | 12.6 | [1,4] hydrogen shift |
| N=N/N=C\C(O)CC(N)=O | 14.1 | [1,4] hydrogen shift |


C=CC[CH-]C#N

| product | reaction energy (kcal/mol) | kind |
|---|---|---|
| [CH-]=CCCC#N | 20.6 | [1,4] hydrogen shift |
| C=[C-]CCC#N | 19.1 | [1,3] hydrogen shift |
| [CH2-]/C=C\CC#N | 1.8 | [1,2] hydrogen shift |
| N#CC1C[CH-]C1 | 34.3 | ring closure (ring of 4) |
| [CH2-]/C=C/CC#N | 6.0 | [1,2] hydrogen shift |


C/C(=C/Cl)S/C(F)=C(\C)O

| product | reaction energy (kcal/mol) | kind |
|---|---|---|
| C=C(O)[C@@]1(F)S[C@@]1(C)CCl | -4.5 |  |


B[C@@H](N=C)[C@H](C)N

| product | reaction energy (kcal/mol) | kind |
|---|---|---|
| C=N[BH2-]CC(C)=[NH2+] | -18.0 |  |
| B/C=N/C.CC=N | 19.7 |  |
| B[C@H]1NCN[C@H]1C | -7.9 |  |


COP(=O)(CC(O)CSC)OC

| product | reaction energy (kcal/mol) | kind |
|---|---|---|
| COP1(O)(OC)CC(CSC)O1 | 22.1 |  |
| C=P(O)(OC)OC.CSCC=O | 58.5 |  |
| COP(=O)(/C=C/CSC)OC.O | 17.4 | loss of water |
| COP(O)(=CC(O)CSC)OC | 38.5 | [1,3] hydrogen shift |
| COP1(O)(CC(O)CSC)CO1 | 56.3 |  |
| COP1(O)(OC)CC1(O)CSC | 65.2 |  |
| COP(=O)(CC=O)OC.CSC | 18.6 |  |